Calculated reactions, lowest barriers found (electronic energies, gas phase; relative to separate molecules; products apart, ions in contact; from a machine-learned potential)

reaction, barrier, reaction energy (kcal/mol)
CN1NN1CS.O=C1[C@]23C=C[C@]12O3>>CN1NN1C[S-].O=C1C2=[O+]C1C=C2,13.8 ± 2.2,8.0 ± 2.2
CN1NN1CS.O=C1[C@]23C=C[C@]12O3>>CN1N(CS)N1[C@]1(O)[C@@]23C=C[C@]21O3,23.9 ± 0.9,-11.3 ± 0.9
BC.C=CO>>CBCCO,-5.3 ± 0.4,-30.1 ± 0.3
BC.C=CO>>CBC(C)O,0.4 ± 0.3,-29.4 ± 0.3
BC.C=CO>>BCC(C)O,16.4 ± 0.4,-21.5 ± 0.3
BC.C=CO>>BC(O)CC,21.8 ± 0.4,-16.0 ± 0.3
BC.C=CO>>BC(=C)O.C,28.1 ± 0.3,-7.1 ± 0.3